O=CCC=O with 5 partners: lowest calculated barriers found (gas phase, no zero-point energy; relative to separate molecules; ±0.4 kcal/mol)

| partner | products | barrier (kcal/mol) | reaction energy (kcal/mol) |
|---|---|---|---|
| methylamine | CN[C@H]1C[C@@H](O)O1 | 17.7 | -8.2 |
| hydrogen chloride | O=CCC(O)Cl | 24.0 | -14.3 |
| ethanol | CCOC(O)CC=O | 32.4 | -17.2 |
| hydrogen cyanide | N=CO/C=C\C=O | 33.3 | -6.7 |
| silane | O=CCCO[SiH3] | 35.8 | -43.3 |